Loss of ethanol: 4 computed examples (gas phase, electronic energies; products apart; closed-shell steps only; machine-learned potential, ±0.03 eV)

reaction energy in eV
C=N[C@](N)(CCCO)[C@@H](C)O → C=NC(=N)CCCO.CCO: 0.88
CCON1C=CN(C)C1 → CCO.Cn1ccnc1: -2.20
CCO/C(C)=C(\Cl)C=S → C=C=C(Cl)C=S.CCO: 1.52
C=CC(Cl)(Cl)OCC → C=C=C(Cl)Cl.CCO: 1.63